Computed barriers for different R in [R]C=CC(=O)OC with phosphaethene (addition) (gas phase, electronic energies; relative to separate molecules; lowest routes found)

R = silyl: C=P.COC(=O)/C=C/[SiH3] → C=PO/C(=C\C[SiH3])OC

| R | barrier (kcal/mol) | reaction energy (kcal/mol) |
|---|---|---|
| silyl | 35 ± 2 | -10 ± 1 |
| cyclopropyl | 37 ± 1 | -8 ± 1 |
| acetoxy | 40 ± 1 | -9 ± 1 |
| ethyl | 38 ± 1 | -7 ± 1 |
| dimethylamino | 38 ± 1 | 0 ± 1 |